Calculated relative energies of isomers, kcal/mol (electronic energies, gas phase; best shapes found; ±0.6 kcal/mol)

| isomer | energy |
|---|---|
| CN1CC(S)(N=C(F)F)CO1 | 0.0 |
| CON(C)CC(=S)N=C(F)F | 9.6 |
| CON(C)CC1=NC(F)(F)S1 | 9.8 |

| isomer | energy |
|---|---|
| C/C=C(CC)\C(=C/C)CO | 0.0 |
| C=CC(CO)=C(CC)CC | 2.5 |
| C/C=C1/COC1(CC)CC | 7.0 |

| isomer | energy |
|---|---|
| CCC1(CF)C=CCO1 | 0.0 |
| CC/C(=C/CC=O)CF | 2.3 |
| C/C=C(\C=C/CO)CF | 12.6 |
| CCC(/C=C\CO)=C/F | 13.3 |

| isomer | energy |
|---|---|
| C=CC(CC)B(C)C | 0.0 |
| CBC/C(=C/C)CC | 7.1 |
| C=CC(C)(BC)CC | 11.4 |